Loss of carbon monoxide, calculated reaction energy and barrier (electronic energies, gas phase; products apart; closed-shell steps only)

reaction energy, barrier in eV
C#CC(=C=CC)OC=O>>C#CC(=O)/C=C/C.[C-]#[O+]  -0.88 ± 0.02  1.80 ± 0.02
C#CC(=C=CC)OC=O>>C#CC(=O)/C=C\C.[C-]#[O+]  -0.74 ± 0.02  1.79 ± 0.02
CC[C@H]1OC(=O)[C@@H]1NC>>CC[C@H]1O[C@@H]1NC.[C-]#[O+]  1.05 ± 0.03  2.43 ± 0.03
CC(C)N(C=O)C(=O)C(=O)Cl>>CC(C)N(C=O)C(=O)Cl.[C-]#[O+]  -0.03 ± 0.03  1.75 ± 0.03
CC[C@H](C[C@H](C)O)C(C)=C=O>>CC[C@@H]1C[C@H](C)O[C@H]1C.[C-]#[O+]  -0.56 ± 0.02  2.78 ± 0.02
C=C=C(C=O)N=C>>C=C=C=NC.[C-]#[O+]  0.35 ± 0.02  2.12 ± 0.02